Isomers by computed energy, kcal/mol (electronic energies, gas phase; best shapes found; ±0.6 kcal/mol)

C=CC1=NSC(=C=S)C1  0
C=Cc1cc([C]S)sn1  21
C=C=C1CC(=C=S)SN1  31

COCC(S)C(=O)F  0
COCC(F)C(=O)S  9
COCC(O)C(F)=S  19
COC[C@H]1O[C@@]1(F)S  36